Partners for COc1ccc(CC=C=O)cc1: lowest calculated barriers found (gas phase, no zero-point energy; relative to separate molecules; ±4 kJ/mol)

| partner | products | barrier (kJ/mol) | reaction energy (kJ/mol) |
|---|---|---|---|
| hydrazine | COc1ccc(C/C=C(/O)NN)cc1 | 99 | -82 |
| phosphine | COc1ccc(C/C=C(\O)P)cc1 | 155 | -74 |
| hydrogen bromide | COC1(Br)C=CC(CC=C=O)=CC1 | 122 | 44 |
| hydroxyborane | COc1ccc(C/C=C/OBO)cc1 | 64 | -231 |
| hydroxylamine | COc1ccc(CCC(=O)ON)cc1 | 158 | -169 |